Isomers, calculated energies in kcal/mol (gas phase, electronic energies; best shapes found; from a machine-learned potential)

CC(=C=CC#N)C=C=O < C[C@]12C(=C=O)[C@H]1[C@H]2C#N < CC1=C2C(=O)N=C=CC12
0.0, 28.2 ± 0.6, 51.5 ± 0.6

---

CSSC#CC1=NSS1 < CSSC1=C=C([S-])N=[S+]1 < CSSC#CC(=S)N=S < CSSC1=C2S3=NC23S1
0.0, 25.5 ± 2.3, 27.7 ± 2.1, 34.2 ± 2.1